Calculated reactions (gas phase, no zero-point energy; reactants and products apart; closed-shell steps only)

C(=[O:3])[OH:4].CO[C:1](/C=C/OC(F)(F)F)=[O:2] → CO[C:1](/C=C/OC(F)(F)F)([OH:2])[O:3]C=[O:4] (addition): broken O4-H5; formed C1-O3, O2-H5; barrier 0.81 ± 0.04 eV; reaction energy 0.34 ± 0.04 eV

COC(=O)/[CH:1]=C/OC(F)(F)F.O[CH:3]=[O:2] → COC(=O)/[C:1](=C/OC(F)(F)F)[CH:3](O)[OH:2] (addition): broken C1-H4; formed C1-C3, H4-O2; barrier 3.18 ± 0.04 eV; reaction energy -0.06 ± 0.04 eV

C[C@@H](CN)[C@H:1](O)[CH2:2][F:3] → CC(CN)[C:1](O)=[CH2:2].[FH:3] (loss of hydrogen fluoride): broken C1-H4, C2-F3; formed F3-H4; barrier 3.04 ± 0.03 eV; reaction energy 0.40 ± 0.02 eV

C[C@@H:1](CN)[C@@H:2](CF)[OH:3] → C/[C:1](CN)=[CH:2]\CF.[OH2:3] (loss of water): broken C1-H4, C2-O3; formed O3-H4; barrier 3.36 ± 0.03 eV; reaction energy 0.69 ± 0.02 eV

C[C@H:1]([C@H](O)CF)[CH2:2][NH2:3] → C[C:1](C(O)CF)=[CH2:2].[NH3:3] (loss of ammonia): broken C1-H4, C2-N3; formed N3-H4; barrier 3.44 ± 0.03 eV; reaction energy 0.71 ± 0.02 eV

C[C@@H](CN)[C@H:1]([OH:2])[CH2:3]F → CC(CN)/[CH:1]=[CH:3]\F.[OH2:2] (loss of water): broken C1-O2, C3-H4; formed O2-H4; barrier 3.45 ± 0.02 eV; reaction energy 0.72 ± 0.02 eV

COC(=O)/[CH:2]=[CH:1]/C(C)C.[O+](=[CH2:3])[O-:4] → COC(=O)[C@@H:2]1[C@@H:1](C(C)C)[CH2:3]O[O:4]1 ([3+2] cycloaddition): formed C1-C3, C2-O4; barrier -0.09 ± 0.02 eV; reaction energy -2.60 ± 0.02 eV

COC(=O)/[CH:2]=[CH:1]/C(C)C.[O+](=[CH2:3])[O-:4] → COC(=O)[C@@H:2]1[C@@H:1](C(C)C)[O:4]O[CH2:3]1 ([3+2] cycloaddition): formed C1-O4, C2-C3; barrier 0.01 ± 0.02 eV; reaction energy -2.77 ± 0.02 eV

CO[C:1](/C=C/C(C)C)=[O:2].[O+](=[CH2:3])[O-:4] → CO[C:1]1(/C=C/C(C)C)[O:2][CH2:3]O[O:4]1 ([3+2] cycloaddition): formed C1-O4, O2-C3; barrier 0.01 ± 0.02 eV; reaction energy -1.60 ± 0.02 eV

COC(=O)/C=C/C(C)[CH3:1].[O+](=[CH2:2])[O-:3] → COC(=O)/C=C/C(C)[CH2:1][CH2:2]O[OH:3] (addition): broken C1-H4; formed C1-C2, H4-O3; barrier 1.10 ± 0.02 eV; reaction energy -2.18 ± 0.02 eV